Calculated reaction energies (gas phase, no zero-point energy; products apart; closed-shell steps only; machine-learned potential, ±0.5 kcal/mol)

Start: N#CC(=O)C(=O)S
1. N#CC1(O)SC1=O; reaction energy 14.7 kcal/mol
2. N#CC(=O)C(O)=S; reaction energy 0.9 kcal/mol  ([1,3] hydrogen shift)
3. N#COC([S-])=C=[OH+]; reaction energy 75.9 kcal/mol
Start: CCNNC1=CC1(C)Cl
1. CC1(Cl)CC1=N.CC=N; reaction energy -13.4 kcal/mol